Easiest reactions found, calculated (electronic energies, gas phase; relative to separate molecules; from a machine-learned potential, ±0.8 kcal/mol)

C=COC(=O)Cl.OC#CCC=S

| product | barrier (kcal/mol) | reaction energy (kcal/mol) | kind |
|---|---|---|---|
| CC(OC(=O)Cl)C(=C=O)CC=S | 15.7 | -59.2 | addition |
| O=C=C(CC=S)CCOC(=O)Cl | 20.0 | -55.4 | addition |
| CC(OC#CCC=S)OC(=O)Cl | 38.5 | -23.2 | addition |
| O=C(Cl)OCCOC#CCC=S | 53.1 | -16.1 | addition |